Calculated reaction energies (electronic energies, gas phase; products apart; closed-shell steps only; machine-learned potential, ±0.6 kcal/mol)

reaction, reaction energy (kcal/mol)
CC(=O)C[C@H]1[C@@H]2[C@H](c3ccc(Cl)cc3)[C@H]12 >> CC(=O)CC1=C[C@@H]1[C@H]1[C@@H]2C=C(Cl)C=C[C@@H]21  42.1
NC(F)(CCl)CCF >> F.N=C(CCl)CCF  15.1
NC(F)(CCl)CCF >> F.N/C(=C/CF)CCl  18.3
NC(F)(CCl)CCF >> C=CC(N)(F)CCl.F  13.4
NC(F)(CCl)CCF >> [NH3+]C(F)([CH-]Cl)CCF  65.2
NC(F)(CCl)CCF >> FC/C=C(\F)CCl.N  26.7
NC(F)(CCl)CCF >> CCF.N=C(F)CCl  20.2
COC(=O)[C@H]1[C@H]2[C@H](CF)[C@@H]12 >> COC(=O)/C=C/C=C/CF  -30.3
COC(=O)[C@H]1[C@H]2[C@H](CF)[C@@H]12 >> CO/C(O)=C/C1C=C1CF  31.8
CNCOC(=N)OBr >> C=NC.NC(=O)OBr  -1.6
CNCOC(=N)OBr >> CNCNC(=O)OBr  -19.6
CNCOC(=N)OBr >> C=N.CNC(=O)OBr  0.4